Calculated relative energies of isomers, kcal/mol (electronic energies, gas phase; best shapes found; ±0.5 kcal/mol)

N=CNCCS < N=CC(N)CS < N[C@@H]1N[C@@H]1CS < N/C=[NH+]\[CH-]CS
0.0, 7.7, 21.4, 41.8

C/C(=C/C=O)CN < C/C(C=N)=C/CO < CC1(/C=C\O)CN1 < CC1=CCONC1 < C=CC(C)CN=O
0.0, 5.0, 12.8, 32.7, 48.3